Easiest reactions found, calculated (gas phase, no zero-point energy; relative to the pair in contact; from a machine-learned potential, ±0.8 kcal/mol)

**C#Cc1cccs1.C=[N+]([O-])[O-]**
  [O-]N([O-])CC=C=C1C=CC=[S+]1   Ea = 13.4 kcal/mol; energy change -8.3 kcal/mol  (addition)